Calculated reactions and barriers (gas phase, electronic energies; relative to separate molecules; machine-learned potential)

reactant: CC(=[O:3])[CH2:4]OP.CC1OC[CH:2]=[CH:1]1
product: C/C([O:3][C@H:1]1[C@H](C)OC[CH2:2]1)=[CH:4]/OP
bonds: broken C4–H5; formed C1–O3, C2–H5
barrier: 176 ± 4 kJ/mol
reaction energy: -23 ± 4 kJ/mol

reactant: CC1O[CH2:2]C=[CH:1]1.C[C:3](COP)=[O:4]
product: C[C@@H]1O[CH:2]=C[C@@H:1]1[C@:3](C)(COP)[OH:4]
bonds: broken C2–H5; formed C1–C3, H5–O4
barrier: 206 ± 4 kJ/mol
reaction energy: -64 ± 4 kJ/mol

reactant: CC(=O)CO[PH2:3].CC1OC[CH:2]=[CH:1]1
product: CC(=O)CO[PH:3][C@H:2]1CO[C@@H](C)[CH2:1]1
bonds: broken P3–H4; formed C1–H4, C2–P3
barrier: 303 ± 4 kJ/mol
reaction energy: -119 ± 4 kJ/mol


reactant: CC1=CC(C)=[C:1](C#N)C(C)[NH:2]1
product: CC1=CC(C)=[N:2][C@@H](C)[C@@H:1]1C#N
bonds: broken N2–H3; formed C1–H3
barrier: 208 ± 3 kJ/mol
reaction energy: 17 ± 3 kJ/mol

reactant: CC1=CC(C)=[C:1](C#N)C(C)[NH:2]1
product: CC1=CC(C)=[N:2][C@H](C)[C@@H:1]1C#N
bonds: broken N2–H3; formed C1–H3
barrier: 219 ± 3 kJ/mol
reaction energy: 19 ± 3 kJ/mol

reactant: CC1=C(C#N)[CH:2]([CH3:3])N[C:1](C)=C1
product: CC1=C[C:1](C)([CH3:3])N[CH:2]=C1C#N
bonds: broken C2–C3; formed C1–C3
barrier: 292 ± 9 kJ/mol
reaction energy: 8 ± 3 kJ/mol

reactant: CC1=C(C#N)[CH:2]([CH3:3])[NH:4]C(C)=[CH:1]1
product: CC([CH2:1]/C(C)=C(/C#N)[CH:2]=[CH2:3])=[NH:4]
bonds: broken C2–N4, C3–H5; formed C1–H5
barrier: 308 ± 3 kJ/mol
reaction energy: 84 ± 3 kJ/mol